Lowest calculated barriers found (gas phase, no zero-point energy; relative to separate molecules; machine-learned potential, ±0.8 kcal/mol)

# C[C@@]1(F)C[C@@H]1N.NC=C1CC1

| product | reaction energy (kcal/mol) | barrier (kcal/mol) | kind |
|---|---|---|---|
| C[C@@]1(F)C[C@@H]1N[C@@H](N)C1CC1 | -30 | 50 | addition |
| C[C@@]1(F)C[C@@H]1NC1(CN)CC1 | -27 | 52 | addition |